Computed reactions and their energies (electronic energies, gas phase; relative to separate molecules; closed-shell steps only; from a machine-learned potential, ±2 kJ/mol)

reaction, reaction energy (kJ/mol)
CN(C)C=N.NN >> CN(C)C(N)NN  -42